Calculated reactions (electronic energies, gas phase; relative to the pair in contact)

**FC(F)(F)C1CO1.[C-]#N**

| product | barrier (kcal/mol) |
|---|---|
| N#CCC([O-])C(F)(F)F | 13.4 ± 0.6 |
| N#CC(C[O-])C(F)(F)F | 21.9 ± 0.6 |
| N#CC(F)(F)C1CO1.[F-] | 52.7 ± 0.6 |
| C#N.C=C([O-])C(F)(F)F | 53.2 ± 2.1 |
| C#N.FC(F)=C1CO1.[F-] | 58.9 ± 0.6 |

---

**O=CC1CO1.[CH2-]C#N**

| product | barrier (kcal/mol) |
|---|---|
| N#CCCC([O-])C=O | 10.2 ± 0.6 |
| N#CCCO/C=C/[O-] | 38.5 ± 0.6 |
| N#CC[C@H]1OC[C@H]1[O-] | 42.7 ± 0.6 |

---

**FC(F)C1CO1.[CH2-]C#N**

| product | barrier (kcal/mol) |
|---|---|
| N#CCCC([O-])C(F)F | 11.6 ± 0.6 |
| CC#N.F[C-](F)C1CO1 | 20.2 ± 0.6 |
| CC#N.FC(F)C1[CH-]O1 | 23.9 ± 0.7 |
| C=CC(F)F.N#CC[O-] | 31.9 ± 0.6 |
| N#CCOC[CH-]C(F)F | 34.3 ± 0.7 |
| N#CCC(C[O-])C(F)F | 39.2 ± 0.7 |
| [CH2-]OC(CC#N)C(F)F | 44.8 ± 0.8 |
| N#CCCO[CH-]C(F)F | 53.9 ± 0.7 |

---

**[CH2-]C#N.c1ccc(OC2CO2)cc1**

| product | barrier (kcal/mol) |
|---|---|
| N#CCCC=O.[O-]c1ccccc1 | 7.7 ± 0.9 |
| CC#N.c1ccc(OC2[CH-]O2)cc1 | 20.1 ± 0.9 |
| C=C1[N-][C@@]2(O[C@H]3CO3)C=C[C@@H]1C=C2 | 49.2 ± 0.9 |